Isomers by computed energy, kcal/mol (gas phase, electronic energies; best shapes found; ±0.6 kcal/mol)

C=C/C(Cl)=C\C(=O)OCCC < CCCOC(=O)C1=C(Cl)C1C < C=CC(Cl)=C=C(O)OCCC
0.0, 36.3, 41.3

---

CC1CCC[SiH2]C1(N)N < CCCCC[SiH2]C(=N)N < C/C=C/CC[SiH2][C-](N)[NH3+]
0.0, 4.5, 72.8

---

BC/C=C\C(N)=O < [BH3-]C1C=CC(=[NH2+])O1 ≈ B[C@H]1C=C[C@H](N)O1
0.0, 21.2, 21.2

---

CC(N)(Cl)CCl < NC(CCl)CCl < CC(N)C(Cl)Cl
0.0, 6.1, 6.9